Calculated reactions, lowest barriers found (electronic energies, gas phase; reactants and products apart; closed-shell steps only; machine-learned potential)

# C#CCCS(=O)(=O)Cl.P
  C#CCC[PH3]Cl.O=S=O   activation energy 2.69 ± 0.03 eV; ΔE = 0.02 ± 0.03 eV
  C#CCCS(=O)(O)(P)Cl   activation energy 2.90 ± 0.03 eV; ΔE = 1.86 ± 0.03 eV
  C#CCCS(=O)(O)=[PH2]Cl   activation energy 3.00 ± 0.03 eV; ΔE = 1.04 ± 0.03 eV
  C#CCCS(=O)(O)=P.Cl   activation energy 3.03 ± 0.09 eV; ΔE = 0.83 ± 0.03 eV
  C#CCC.O=S(=O)(P)Cl   activation energy 3.18 ± 0.03 eV; ΔE = 0.01 ± 0.03 eV
  C#CCC[SH](=O)(Cl)OP   activation energy 3.22 ± 0.03 eV; ΔE = 1.67 ± 0.03 eV